[R]c1ccco1 with methoxymethyl cation (substitution at carbon): computed barriers for 5 substituents R (gas phase, no zero-point energy; relative to the pair in contact; products in contact; lowest routes found; from a machine-learned potential, ±0.5 kcal/mol)

R = difluoromethyl: C=[O+]C.FC(F)c1ccco1 → C=O.C[o+]1cccc1C(F)F

| R | barrier relative to R = H (kcal/mol) | reaction energy (kcal/mol) |
|---|---|---|
| chloromethyl | -24 | +17 |
| methoxycarbonyl | -17 | +24 |
| H | 0 | +9 |
| propargyl | +2 | +13 |
| difluoromethyl | +3 | +19 |
(R = H: 51 kcal/mol)